Calculated relative energies of isomers, kcal/mol (gas phase, electronic energies; best shapes found; ±0.3 kcal/mol)

C[C@H]1OC[C@H](C)O1 < C=CCOC(C)O < CC(O)OC1CC1
0.0, 12.4, 17.8